Calculated barriers (electronic energies, gas phase; relative to separate molecules; closed-shell steps only)

reaction, barrier (kJ/mol)
COC(C)[SiH3].NC1COC1=S >> CO[C@H](C)[SiH2]OC[C@@H](N)C=S  146 ± 3
COC(C)[SiH3].NC1COC1=S >> CO[C@H]([SiH3])CC(=S)[C@@H](N)CO  319 ± 3
C=CC1=NOC1O >> C=C/C(=C\O)N=O  112 ± 2
C=CC1=NOC1O >> C=CC#N.O=CO  163 ± 9
C=CC1=NOC1O >> C=C/C(C=O)=N/O  182 ± 2
C=CC1=NOC1O >> CC=C=NOC=O  230 ± 2
C=CC1=NOC1O >> C=CC(C=O)N=O  278 ± 2
NC(N)C1(Cl)CCO1 >> Cl.NC(N)C1=CCO1  167 ± 2
NC(N)C1(Cl)CCO1 >> Cl.NC(N)=C1CCO1  180 ± 2
NC(N)C1(Cl)CCO1 >> N.N=CC1(Cl)CCO1  233 ± 2
NC(N)C1(Cl)CCO1 >> C=C.NC(N)C(=O)Cl  241 ± 2
NC(N)C1(Cl)CCO1 >> C=C(Cl)C(N)N.C=O  266 ± 2
CSP1CCS1.NC(F)OC=O >> CSP(CCS)NC(F)OC=O  136 ± 4
CSP1CCS1.NC(F)OC=O >> CSP1CCS[C@H](O[C@@H](N)F)O1  147 ± 4
CC1(C)CCC(F)C1=O >> CC1(C)CC=CC1=O.F  253 ± 3
CC1(C)CCC(F)C1=O >> CC1(C)CC(F)CC1=O  339 ± 3
CC1(C)CCC(F)C1=O >> CC1(C)CCC(F)=C1O  347 ± 3
CC1(C)CCC(F)C1=O >> CC(C)=CCC(F)C=O  360 ± 3
CC1(C)CCC(F)C1=O >> C=CC(F)C(O)=C(C)C  378 ± 9
CC1(C)CCC(F)C1=O >> C=CC(C)(C)/C(O)=C\F  394 ± 9
CC1(C)CCC(F)C1=O >> CC1(C)C[C@H]2[C@@H](F)[C@]21O  442 ± 3
CO[Si@H](N)N(C)[C@@H](C)F >> C/C=N/C.CO[SiH](N)F  138 ± 3
CO[Si@H](N)N(C)[C@@H](C)F >> C=CF.CN[SiH](N)OC  328 ± 3
CO[Si@H](N)N(C)[C@@H](C)F >> C/C=N\[SiH](N)OC.CF  411 ± 3
CCN(CC(C)=S)OCS >> C=NCC.CC(=S)OCS  195 ± 9
CCN(CC(C)=S)OCS >> CC/N=C/C(C)=S.OCS  212 ± 3
CCN(CC(C)=S)OCS >> CCN1CC(C)SSCO1  215 ± 3
CCN(CC(C)=S)OCS >> C/C=N/CC(C)=S.OCS  226 ± 3
CCN(CC(C)=S)OCS >> CC/N=C\C(C)=S.OCS  249 ± 3
CCN(CC(C)=S)OCS >> CCN(/C=C(\C)S)OCS  254 ± 3
CCN(CC(C)=S)OCS >> CC(=S)CN(C)COCS  348 ± 3
C=NB(C)C(=C)C(C)N >> C=NB(C)[C@H]1C[C@@]1(C)N  301 ± 9
C=NB(C)C(=C)C(C)N >> C=NB(C)[C@]1(C)N[C@H]1C  310 ± 3
C=NB(C)C(=C)C(C)N >> C=CB(C)N=C.CC=N  321 ± 9
C=NB(C)C(=C)C(C)N >> C=C1B(C)NCC1(C)N  362 ± 3
C=CCCC[N+](C)(C)[O-] >> C=CCC=C.CN(C)O  123 ± 3
C=CCCC[N+](C)(C)[O-] >> CN(C)CCCC1CO1  169 ± 3
C=CCCC[N+](C)(C)[O-] >> C=CCCC(O)N(C)C  186 ± 3
C=CCCC[N+](C)(C)[O-] >> C=CCCCON(C)C  259 ± 3
C=CCCC[N+](C)(C)[O-] >> C=CCCCN(C)OC  261 ± 3
C=CCCC[N+](C)(C)[O-] >> C=C.C=CCON(C)C  327 ± 3
C=C=C=C(O)C(C)C >> CC#CC(=O)C(C)C  180 ± 1
C=C=C=C(O)C(C)C >> C=C=CC(=O)C(C)C  189 ± 1
C=C=C=C(O)C(C)C >> CC#C[C@]1(O)C[C@@H]1C  317 ± 2
C=C=C=C(O)C(C)C >> C=C=C=C=C(C)C.O  364 ± 1
C=C=C=C(O)C(C)C >> C=C=C=C=O.CCC  375 ± 1
C=C([SiH3])NO.O=CSC#CF >> O=CS/C=C(\F)C/C([SiH3])=N/O  33 ± 3
C=C([SiH3])NO.O=CSC#CF >> O=C[S+]1[C-]=C(F)CC1([SiH3])NO  38 ± 3
C=C([SiH3])NO.O=CSC#CF >> C=C([SiH3])N(O)C(O)SC#CF  142 ± 3
C=C([SiH3])NO.O=CSC#CF >> C=C([SiH3])NOC(O)SC#CF  154 ± 3
C=C([SiH3])NO.O=CSC#CF >> C=C(NO)[SiH2]OCSC#CF  154 ± 3
C=C([SiH3])NO.O=CSC#CF >> O/N=C(\[SiH3])COCSC#CF  173 ± 4
B[C@H](P)[C@H]1CN(O)[C@@]1(C)O >> B[C@H](P)[C@H]1C[N+]([O-])=C1O.C  269 ± 3
B[C@H](P)[C@H]1CN(O)[C@@]1(C)O >> B[C@H](P)[C@H]1CN(O)C1=O.C  369 ± 3